Computed reactions and their energies (gas phase, no zero-point energy; products apart; from a machine-learned potential, ±2 kJ/mol)

reactant: CCOC(=C\CO)/N=C/S
product: C=C.O=C(CCO)/N=C/S
reaction energy: 6 kJ/mol

reactant: CCOC(=C\CO)/N=C/S
product: CC=O.OCC=C=NCS
reaction energy: 82 kJ/mol

reactant: C/C=C(\OCC)C(N)SCN
product: C/C=C(\OCC)C(N)S.C=N
reaction energy: 105 kJ/mol

reactant: C/C=C(\OCC)C(N)SCN
product: CCO[C@]1(CC)NCS[C@@H]1N
reaction energy: -68 kJ/mol

reactant: C/C=C(\OCC)C(N)SCN
product: CC=C=C(N)SCN.CCO
reaction energy: 114 kJ/mol

reactant: C=CCC1=NC1
product: C=CCCC#N
reaction energy: -171 kJ/mol

reactant: C=CCC1=NC1
product: C[C@H]1C[C@@]12C=N2
reaction energy: 75 kJ/mol

reactant: C/N=C/[SiH](C)[SiH2]C
product: CN/C=[Si](/C)[SiH2]C
reaction energy: 74 kJ/mol

reactant: C/N=C/[SiH](C)[SiH2]C
product: C[SiH2][Si]1(C)CN1C
reaction energy: 15 kJ/mol

reactant: C/N=C/[SiH](C)[SiH2]C
product: CN1C[Si@H](C)[Si@H]1C
reaction energy: -66 kJ/mol

reactant: C/N=C/[SiH](C)[SiH2]C
product: C.C=N/C=[SiH]\[SiH2]C
reaction energy: 175 kJ/mol